Computed reactions and their energies (gas phase, no zero-point energy; products apart)

CC(O)C(=O)C(N)=S

| product | reaction energy (kJ/mol) |
|---|---|
| CC(O)C(=O)C(=N)S | 46 ± 2 |
| C[C@@H]1O[C@@]1(O)C(N)=S | 63 ± 2 |
| C[C@@H]1O[C@]([NH3+])([S-])C1=O | 191 ± 2 |
| C=CC(=O)C(N)=S.O | 59 ± 2 |
| C/C(O)=C(\O)C(N)=S | -2 ± 2 |

ClC1=NC1Cl

| product | reaction energy (kJ/mol) |
|---|---|
| N#CC(Cl)Cl | -125 ± 1 |
| ClC1(Cl)C=N1 | 12 ± 1 |

C=CSCC(=C)N

| product | reaction energy (kJ/mol) |
|---|---|
| C=C(N)CCC=S | -4 ± 2 |
| C=C(C)N.C=C=S | 92 ± 2 |
| CC1CC(=N)CS1 | -87 ± 2 |
| C=C1CSC(C)N1 | -52 ± 2 |
| C=CSCC(C)=N | -11 ± 2 |

CN1CNC1(C)C

| product | reaction energy (kJ/mol) |
|---|---|
| C=NC.CC(C)=N | 15 ± 2 |
| C=N.CN=C(C)C | 30 ± 2 |
| C.CC1=NCN1C | 39 ± 2 |

C=CC(C)(NC)C(C)=O

| product | reaction energy (kJ/mol) |
|---|---|
| C=CC(C)(O)/C(C)=N/C | 6 ± 3 |
| C/N=C(\C)C(C)=O.C=C | 64 ± 3 |

C/C(S)=C(C)/C=C/O

| product | reaction energy (kJ/mol) |
|---|---|
| CC(=S)/C(C)=C\CO | 11 ± 2 |
| CC1=C[C@@H](O)[C@@]1(C)S | 37 ± 2 |
| CC(=S)[C@@]1(C)C[C@@H]1O | 31 ± 2 |
| CC1=C[C@@H](O)S[C@@H]1C | -67 ± 2 |
| CC(=S)/C(C)=C/CO | 8 ± 2 |
| C/C(S)=C(\C)CC=O | -20 ± 2 |
| C=C(S)/C(C)=C\CO | 33 ± 2 |

C=CC1=C(N=C)SNC1

| product | reaction energy (kJ/mol) |
|---|---|
| C1=C2CNSC2=NCC1 | -87 ± 3 |
| [CH]/N=C1\SNC\C1=C\C | 128 ± 3 |
| C1N=C2SNC[C@@]23C[C@@H]13 | -17 ± 3 |
| C=CC(=C=[N+]=C)CN[S-] | 250 ± 9 |
| C=CC(C=N)C(=S)N=C | 18 ± 3 |
| C=Cc1c[nH]s/c1=N\C | -52 ± 3 |

C=C(O)OC(C)C(C)C

| product | reaction energy (kJ/mol) |
|---|---|
| C=CC(C)C.CC(=O)O | -35 ± 2 |
| CC(=O)O.CC=C(C)C | -48 ± 2 |
| C=C=O.CC(C)C(C)O | 60 ± 2 |
| CC(=O)OC(C)C(C)C | -113 ± 2 |

CC[C@@]12CC1=CC[C@H]2C

| product | reaction energy (kJ/mol) |
|---|---|
| C/C=C1\CC=CCC1C | -202 ± 2 |
| CCC1=CC=CCC1C | -216 ± 2 |
| C=C1CCC(C)=C1CC | -222 ± 2 |
| CC[C@H]1C=C=CC[C@H]1C | -26 ± 2 |
| CCC1=C(C)C=CC1C | -216 ± 2 |

C1C[C@@H]2CN[C@@H]2N1

| product | reaction energy (kJ/mol) |
|---|---|
| C1=CNCC1.C=N | 72 ± 2 |
| NCC1C=NCC1 | -48 ± 2 |
| NCCC1C=NC1 | 56 ± 2 |
| [CH-]1C[NH2+][C@H]2NC[C@@H]12 | 306 ± 2 |
| C1C[C-]2C[NH2+]C2N1 | 283 ± 2 |

C#CCN1CC=C1C

| product | reaction energy (kJ/mol) |
|---|---|
| C=C=CC1CN=C1C | -67 ± 2 |
| C#CC/N=C(\C)C=C | -61 ± 2 |
| C=C=C.CC1=CC=N1 | 184 ± 2 |
| C=C1CN2CC1C2=C | -63 ± 3 |

C/C=C/C(C)(F)OCN

| product | reaction energy (kJ/mol) |
|---|---|
| CC/C=C(/C)F.NC=O | -9 ± 3 |
| C/C=C/C(C)(O)F.C=N | 72 ± 3 |
| CC/C=C(\C)F.NC=O | -4 ± 3 |
| C=C(F)/C=C/C.NCO | 93 ± 3 |
| C/C(F)=C/C(C)OCN | 27 ± 3 |